Loss of hydrogen fluoride, calculated barrier and reaction energy (gas phase, electronic energies; products apart, ions in contact; closed-shell steps only; from a machine-learned potential, ±0.6 kcal/mol)

(barrier, reaction energy; kcal/mol)
C[C@@H]1CC[C@@H]1[C@@](C)(F)S → CC(=S)[C@H]1CC[C@H]1C.F: 44.7, 9.9
CC(C)(C)[SH+]CC(F)F → CC(C)(C)SC[CH+]F.F: 56.2, 41.4
CCC(F)=C=C(F)BCCl → CC=C=C=C(F)BCCl.F: 70.5, 15.9
C[C@@H]1CC[C@@H]1[C@@](C)(F)S → C=C(S)[C@H]1CC[C@H]1C.F: 55.2, 13.9